Loss of water, calculated barrier (gas phase, electronic energies; closed-shell steps only; from a machine-learned potential, ±0.6 kcal/mol)

barrier in kcal/mol
OCCCC(O)C(F)(F)F → FC(F)(F)C1CCCO1.O: 72
OC(F)CCF → F/C=C\CF.O: 79
O=C(O)C1(O)CN(P)C1 → O.O=C(O)C1=CN(P)C1: 80
OCC(O)Cc1cccs1 → O.O/C=C/Cc1cccs1: 79
OC(C[SiH3])c1cccs1 → O.[SiH3]/C=C/c1cccs1: 64
NCC(O)CC(F)(F)F → N/C=C\CC(F)(F)F.O: 74
CC(O)CCO → C/C=C/CO.O: 73
OCCc1ccc(F)cc1 → C=Cc1ccc(F)cc1.O: 69
OBC(O)/C=C\F → O.OBC=C=CF: 75
C[Si](C)(C)C(O)C[N+](=O)[O-] → C[Si](C)(C)/C=C/[N+](=O)[O-].O: 58
OB(O)C(O)CS → O.OB1SCC1O: 51
CCCO → C=CC.O: 72
CN(O)P(O)C(C)(C)O → C=[NH+]P([O-])C(C)(C)O.O: 75
NCC(O)Cl → N/C=C\Cl.O: 84
CCC(O)N(C)C → C/C=C/N(C)C.O: 52